[1,2] hydrogen shift, calculated barrier (gas phase, no zero-point energy; closed-shell steps only; from a machine-learned potential)

(barrier; kcal/mol)
OCC1=COC1 → OCC1C=[O+][CH-]1: 65.5 ± 0.3
CC(N)C1=CNO1 → C[C@H](N)[C@@H]1[C]NO1: 59.5 ± 0.5
C[C@H]1[C@@H](Cl)CN1O → CC1C(Cl)C[NH+]1[O-]: 92.1 ± 0.5
C[BH2-]/[NH+]=C/Cc1cccs1 → C[BH2-]/[NH+]=C/CC1=CC[C]S1: 71.4 ± 0.7
CN(S)C1OCCCCO1 → C[NH+]([S-])C1OCCCCO1: 43.7 ± 0.7
CNNC#COC → CN/N=C\[C]OC: 65.3 ± 0.6
CC1ON=CCC1(F)F → CC1ON[C]CC1(F)F: 75.6 ± 0.6
C/C=C(\N)C1CN1C → C/C=C(\N)[C-]1C[NH+]1C: 66.7 ± 0.6
CSC1=NCC(F)C(C#N)=C1 → CSC1=[NH+][CH-]C(F)C(C#N)=C1: 60.5 ± 0.8
O=C=NC1=NNC1 → O=C=NC1=[NH+][N-]C1: 68.6 ± 0.5
C[C@H]1CC[C@@](C)(Br)N1O → CC1CCC(C)(Br)[NH+]1[O-]: 55.7 ± 0.7
OC#CC#CNO → [O-]C=C=C=C=[NH+]O: 56.8 ± 0.5